Loss of chloromethane, calculated (gas phase, no zero-point energy; products apart; closed-shell steps only; ±0.03 eV)

(barrier, reaction energy; eV)
- C=CCC(=O)C(O)CCl → C=CCC(=O)C=O.CCl: 4.49, 0.91
- CN/C(=C(/O)S)C(C)(O)CCl → CCl.CN/C(C(=O)S)=C(\C)O: 2.47, -0.16
- CN/C(=C(/O)S)C(C)(O)CCl → CCl.CN/C(C(C)=O)=C(/O)S: 4.01, 0.06
- C/C=C/C(=N)CCl → C/C=C/C#N.CCl: 4.38, 0.29